Calculated reaction path (gas phase, no zero-point energy; ±0.6 kcal/mol)

CC(=O)OC1CS1.[OH-] → CC(=O)O.O=CC[S-]

Start (Å)
C 1.0 -0.4 -1.6
S 2.4 0.8 -1.6
C 1.7 -0.2 -0.3
O 0.9 0.5 0.7
C -0.0 -0.2 1.3
C -1.2 0.6 1.7
O 0.1 -1.4 1.4
H 1.3 -1.3 -2.1
H 0.0 -0.0 -1.7
H 2.3 -0.9 0.2
H -1.8 0.6 0.8
H -0.9 1.6 2.0
H -1.7 0.0 2.5
O -1.7 0.4 -1.1
H -2.4 0.1 -1.7

Saddle point (Å), 1.9 kcal/mol above the start
C 1.1 -0.5 -1.7
S 2.3 0.8 -1.8
C 1.6 -0.1 -0.4
O 0.8 0.7 0.4
C -0.2 -0.1 1.1
C -1.2 0.8 1.7
O -0.0 -1.3 1.2
H 1.4 -1.5 -2.1
H 0.0 -0.2 -1.8
H 2.3 -0.7 0.2
H -1.6 1.5 1.0
H -0.7 1.3 2.5
H -2.0 0.2 2.1
O -1.6 0.1 -1.0
H -2.2 -0.7 -1.0

Product (Å), -36.1 kcal/mol from the start
C 1.5 0.5 -2.5
S 3.1 1.2 -2.3
C 1.1 0.1 -1.1
O 0.3 0.7 -0.4
C -0.9 -0.8 1.7
C -1.4 0.6 1.9
O -0.0 -1.3 2.4
H 1.5 -0.4 -3.1
H 0.7 1.2 -2.9
H 1.8 -0.7 -0.7
H -1.8 1.0 1.0
H -0.6 1.2 2.3
H -2.2 0.6 2.7
O -1.6 -1.5 0.8
H -1.2 -2.4 0.8

Changing bonds at start, saddle and product (Å; atoms numbered as listed): S2-C3 1.80, 1.80, 2.59; O4-C5 1.36, 1.37, 2.87; C5-O14 3.03, 2.49, 1.35


CCC[C@@]1(CN)C[C@@H]1C → C/C=C/C(CN)CCC

Start (Å)
C 0.8 0.7 -3.2
C 0.8 0.3 -1.7
C -0.6 0.5 -1.1
C -0.7 0.1 0.4
C -0.3 1.1 1.4
N 1.2 1.4 1.3
C -1.9 -0.7 0.7
C -0.6 -1.4 0.7
C 0.1 -1.9 1.9
H 0.5 1.8 -3.3
H 1.8 0.6 -3.6
H 0.1 0.1 -3.7
H 1.5 1.0 -1.1
H 1.1 -0.7 -1.6
H -1.3 -0.1 -1.7
H -0.9 1.5 -1.2
H -0.6 0.8 2.4
H -0.8 2.1 1.2
H 1.7 0.5 1.6
H 1.4 2.1 2.0
H -2.6 -1.0 -0.0
H -2.3 -0.6 1.7
H -0.4 -2.0 -0.2
H -0.2 -2.9 2.2
H 1.2 -2.0 1.8
H -0.0 -1.2 2.8

Saddle point (Å), 70.6 kcal/mol above the start
C -0.5 0.4 -3.6
C -0.3 -0.1 -2.2
C -0.9 0.8 -1.1
C -0.4 0.6 0.3
C 0.0 1.7 1.1
N 1.5 2.0 0.8
C -0.3 -0.8 0.8
C 0.6 -1.2 1.9
C 0.4 -2.6 2.5
H -0.0 1.3 -3.7
H -0.2 -0.3 -4.3
H -1.6 0.6 -3.8
H 0.7 -0.3 -2.0
H -0.8 -1.1 -2.1
H -2.0 0.8 -1.2
H -0.6 1.8 -1.4
H -0.1 1.4 2.2
H -0.5 2.6 0.9
H 2.0 1.2 1.0
H 1.8 2.7 1.5
H -0.6 -1.6 0.1
H -1.3 -0.4 1.3
H 1.1 -0.5 2.5
H -0.1 -3.3 1.8
H 1.4 -3.0 2.7
H -0.1 -2.6 3.4

Product (Å), -3.5 kcal/mol from the start
C -0.2 0.5 -3.3
C 0.1 0.3 -1.9
C -1.0 0.9 -1.0
C -0.8 0.7 0.5
C 0.2 1.6 1.2
N 1.6 1.4 0.7
C -0.7 -0.8 0.8
C 0.1 -1.4 1.8
C 0.2 -2.8 2.0
H -0.3 1.6 -3.6
H 0.6 0.1 -4.0
H -1.1 0.0 -3.6
H 1.1 0.8 -1.6
H 0.3 -0.7 -1.6
H -1.9 0.5 -1.3
H -1.0 2.0 -1.2
H 0.1 1.4 2.3
H -0.1 2.6 1.0
H 1.8 0.4 0.8
H 2.2 1.9 1.3
H -1.3 -1.5 0.2
H -1.8 1.0 1.0
H 0.7 -0.7 2.4
H -0.5 -3.4 1.4
H 1.2 -3.2 1.9
H -0.1 -3.1 3.1

Bond lengths, start to saddle to product (Å; atoms in order): C4-C8 1.51, 2.61, 2.55; C7-H22 1.08, 1.16, 2.09; C4-H22 2.23, 1.65, 1.10